[R]C1CCCC1=O: calculated barriers for 10 substituents R (gas phase, no zero-point energy; closed-shell steps only; lowest routes found; from a machine-learned potential)

R = methoxy: COC1CCCC1=O → C=CC/C(O)=C\OC

barrier, reaction energy (kcal/mol)
R = propynyl, 85 ± 2, 23 ± 1
R = methoxy, 89 ± 2, 29 ± 1
R = chloro, 91 ± 2, 29 ± 1
R = bromo, 92 ± 2, 31 ± 1
R = dimethylphosphino, 92 ± 2, 27 ± 1
R = methyl, 93 ± 2, 31 ± 1
R = trifluoromethyl, 95 ± 2, 28 ± 1
R = tert-butyl, 95 ± 2, 32 ± 1
R = 2-hydroxyethyl, 96 ± 2, 32 ± 1
R = cyanomethyl, 96 ± 2, 31 ± 1